Reactions found by calculation (electronic energies, gas phase; products apart; ±0.018 eV)

N/[CH:1]=C(\[SiH3])[CH2:2][Cl:3]>>N[CH:1](C([SiH3])=[CH2:2])[Cl:3]
broken C2–Cl3; formed C1–Cl3
Ea = 1.36 eV, reaction energy 0.19 eV

[SiH3]/C(=C\[NH2:1])[CH2:2][Cl:3]>>[ClH:3].[SiH3]C(C=[NH:1])=[CH2:2]
broken N1–H4, C2–Cl3; formed Cl3–H4
Ea = 1.46 eV, reaction energy 0.67 eV

ClC/C(=C/[NH2:1])[SiH3:2]>>ClCC(C=[NH:1])=[SiH2:2].[H:3][H:4]
broken N1–H3, Si2–H4; formed H3–H4
Ea = 2.57 eV, reaction energy 2.25 eV

[SiH3]/[C:2](=C\[NH2:1])CCl>>[SiH3][CH:2](C=[NH:1])CCl
broken N1–H3; formed C2–H3
Ea = 2.60 eV, reaction energy 0.13 eV